Computed reactant, transition state and product (electronic energies, gas phase; machine-learned potential, ±1.4 kcal/mol)

CO/C=N/C(N)N([SiH3])S → COC/N=C/N.[SiH3]N=S

Start (Å)
C -2.698 0.079 1.288
O -1.673 0.646 2.108
C -0.502 0.830 1.502
N -0.286 0.546 0.288
C 1.056 0.779 -0.196
N 0.966 1.687 -1.302
N 1.668 -0.515 -0.550
Si 0.885 -1.613 -1.661
S 2.390 -1.339 0.745
H -3.573 0.008 1.924
H -2.893 0.720 0.430
H -2.395 -0.903 0.933
H 0.231 1.257 2.186
H 1.709 1.210 0.571
H 1.842 1.719 -1.804
H 0.235 1.393 -1.936
H 1.931 -2.456 -2.261
H -0.099 -2.480 -0.979
H 0.202 -0.828 -2.706
H 1.300 -1.798 1.400

Saddle point (Å), 48 kcal/mol above the start
C -2.147 -0.813 1.338
O -1.466 0.214 2.037
C -0.206 0.492 1.534
N -0.179 0.887 0.192
C 1.002 1.310 -0.242
N 1.046 2.023 -1.403
N 1.582 -0.562 -0.575
Si 0.429 -1.376 -1.651
S 1.972 -1.347 0.767
H -3.079 -0.980 1.869
H -2.355 -0.520 0.309
H -1.555 -1.733 1.338
H 0.263 1.203 2.217
H 1.842 1.479 0.430
H 1.949 2.096 -1.839
H 0.285 1.842 -2.037
H 1.223 -2.355 -2.414
H -0.642 -2.072 -0.924
H -0.120 -0.378 -2.587
H 0.455 -0.470 1.622

Product (Å), 37 kcal/mol from the start
C -2.516 -0.073 0.608
O -1.719 0.747 1.440
C -0.410 0.262 1.591
N 0.380 0.350 0.376
C 0.957 1.481 0.201
N 1.695 1.774 -0.890
N 2.031 -1.096 -1.338
Si 0.365 -1.745 -1.307
S 3.153 -1.892 -0.591
H -3.526 0.321 0.651
H -2.164 -0.055 -0.425
H -2.516 -1.106 0.967
H 0.028 0.862 2.393
H 0.858 2.294 0.923
H 2.274 2.592 -0.868
H 1.991 0.993 -1.463
H 0.492 -2.900 -2.231
H -0.081 -2.281 -0.013
H -0.559 -0.796 -1.938
H -0.434 -0.788 1.900

Bond lengths, start to saddle to product (Å; atoms in order): C5-N7 1.48, 1.99, 3.19; S9-H20 1.35, 1.95, 4.50; C3-H20 3.19, 1.17, 1.09